Computed activation energies (gas phase, no zero-point energy; closed-shell steps only; ±3 kJ/mol)

**C#C[C@](O)(CCN)[C@@H](N)C=C**

| product | barrier (kJ/mol) | kind |
|---|---|---|
| C=C=C(O)CCN.C=C=CN | 274 |  |
| C=C[C@@H]1NC(=C)[C@]1(O)CCN | 301 |  |
| C#C.C=CC(N)C(=O)CCN | 337 | loss of acetylene |